Addition, calculated barrier and reaction energy (electronic energies, gas phase; relative to separate molecules; closed-shell steps only)

(barrier, reaction energy; eV)
C=C=CC(=O)OC.CS>>C=C(/C=C(\O)OC)SC  0.65 ± 0.03  -0.66 ± 0.03
C=C=CN(C)C.C=CO>>C=CC(CC=O)N(C)C  0.70 ± 0.03  -1.68 ± 0.03
C=C=CC=O.[SiH4]>>C=C/C=C\O[SiH3]  0.99 ± 0.02  -2.37 ± 0.02
C=C=CNC(C)=O.[SiH4]>>C=C=CNC(C)O[SiH3]  1.65 ± 0.03  -1.01 ± 0.02
C=C=Cc1ccccc1.Cl>>C=C(Cl)/C=C1/C=CC=CC1  1.65 ± 0.03  0.09 ± 0.03
C=C=CN.O=CO>>NC#CCC(O)O  1.73 ± 0.02  -0.10 ± 0.02
C=C=CP(C)C.CO>>C=C(CP(C)C)OC  1.98 ± 0.02  -1.43 ± 0.02
C=C=C.CC(=O)O>>C=CCOC(=C)O  2.17 ± 0.01  0.07 ± 0.01
C1=CCC=C1.C=C=CN>>C=C=CNC1CC=CC1  2.39 ± 0.03  -0.63 ± 0.03
C=C=Cc1ccc(Cl)cc1.O>>C=CC(O)c1ccc(Cl)cc1  2.55 ± 0.03  -0.86 ± 0.03